[1,6] hydrogen shift, calculated barrier and reaction energy (gas phase, electronic energies; closed-shell steps only)

barrier, reaction energy in kJ/mol
C=NC(=C\N=C=CC)/C=N/C>>C#[N+][C-](/C=N\C=C\C)/C=N/C  151 ± 3  67 ± 3
CC(=C=NN)C#CO>>CC(=C=[NH+]N)C#C[O-]  175 ± 2  6 ± 2
CP1C=CC(F)N=C1>>CP1=CC=C(F)NC=1  305 ± 2  81 ± 3
O=C1C=CCC([N+](=O)[O-])C1>>O=[N+](O)C1CC=C=C([O-])C1  398 ± 9  307 ± 9